Lowest calculated barriers found (gas phase, electronic energies; relative to separate molecules; products apart, ions in contact; closed-shell steps only)

Reactions of N#CC1C=CCC1.O

| product | barrier (kJ/mol) | reaction energy (kJ/mol) |
|---|---|---|
| N=C(O)C1C=CCC1 | 227 ± 2 | -41 ± 2 |
| N#C[C@@H]1CC[C@@H](O)C1 | 228 ± 2 | -55 ± 2 |
| N#C[C@@H]1CCC[C@H]1O | 247 ± 2 | -52 ± 2 |
| CCC(C#N)/C=C\O | 455 ± 2 | 7 ± 2 |

* * *

Reactions of CCOC(C)(C=C=S)N(C)O

| product | barrier (kJ/mol) | reaction energy (kJ/mol) |
|---|---|---|
| C=NC(C)(C=C=S)OCC.O | 252 ± 3 | -89 ± 3 |
| C=C.CN(O)C(C)(O)C=C=S | 291 ± 3 | 61 ± 3 |
| CN(O)C1(C)CCCO1.[C-]#[S+] | 363 ± 4 | 74 ± 3 |

* * *

Reactions of C=CC(=C)OC.NC1C=CCC1

| product | barrier (kJ/mol) | reaction energy (kJ/mol) |
|---|---|---|
| C=C(CC[C@@H]1C=CC[C@H]1N)OC | 139 ± 4 | -94 ± 4 |
| C=C(OC)[C@@H](C)[C@H]1C=CC[C@@H]1N | 159 ± 4 | -98 ± 4 |
| C=C[C@@](C)(OC)[C@@H]1C=C(N)CC1 | 166 ± 9 | -100 ± 4 |
| C=CC(=C)OC[C@@H]1CC[C@H](N)C1 | 384 ± 4 | -103 ± 4 |

* * *

Reactions of C=CCOCC(C)(C)N

| product | barrier (kJ/mol) | reaction energy (kJ/mol) |
|---|---|---|
| C=CC.CC(C)(N)C=O | 204 ± 3 | 10 ± 3 |
| CC1(C)COCCCN1 | 236 ± 3 | -46 ± 3 |
| C=CCOC=C(C)C.N | 323 ± 3 | 63 ± 3 |
| C.C=CCOCC(C)=N | 367 ± 9 | 68 ± 3 |

* * *

Reactions of O=[N+]([O-])/C=C\CF.[CH2-][S+](C)C

| product | barrier (kJ/mol) | reaction energy (kJ/mol) |
|---|---|---|
| C[S+](C)C.[O-][N+]([O-])=C/C=C/F | 144 ± 3 | -90 ± 3 |

* * *

Reactions of CC(C)(O)C#CCCS

| product | barrier (kJ/mol) | reaction energy (kJ/mol) |
|---|---|---|
| C=C=CC(C)(C)O.C=S | 187 ± 3 | 115 ± 3 |
| C=C(C)C#CCCS.O | 292 ± 3 | 50 ± 3 |
| CC(C)=C=C(O)CCS | 301 ± 3 | -9 ± 3 |
| C=CC#CC(C)(C)O.S | 305 ± 3 | 82 ± 3 |
| C.CC(=O)C#CCCS | 381 ± 3 | 36 ± 3 |

* * *

Reactions of C=C1PC=C1Br.C=C=NCF

| product | barrier (kJ/mol) | reaction energy (kJ/mol) |
|---|---|---|
| C=C1P=CC1(Br)/C(C)=N/CF | 116 ± 3 | -138 ± 3 |
| C=CN(CF)C1(Br)C=PC1=C | 130 ± 4 | -104 ± 3 |
| C=C(/N=C/F)C1(C)PC=C1Br | 142 ± 3 | -165 ± 3 |
| FC/N=C1\CCC2=C(Br)C1P2 | 151 ± 3 | -40 ± 3 |
| FC/N=C1/CC2=C(Br)C(C1)P2 | 154 ± 3 | -32 ± 3 |
| C=C1CC2=C(Br)C(P2)N1CF | 181 ± 3 | 14 ± 3 |

* * *

Reactions of C=C(CC)N=S.CC1=C(Br)CS1

| product | barrier (kJ/mol) | reaction energy (kJ/mol) |
|---|---|---|
| CCC1=NS[C@@]2(C)SC[C@@]2(Br)C1 | 23 ± 9 | -267 ± 9 |
| CCC1=NS[C@@]2(Br)CS[C@@]2(C)C1 | 28 ± 9 | -254 ± 9 |

* * *

Reactions of C1=CCC=C1.COC1C=CCC1

| product | barrier (kJ/mol) | reaction energy (kJ/mol) |
|---|---|---|
| CO[C@@H]1CC[C@H]2[C@@H]1[C@@H]1C=C[C@H]2C1 | 85 ± 2 | -114 ± 2 |
| CO[C@@H]1C=CC[C@H]1[C@H]1C=CCC1 | 219 ± 2 | -84 ± 2 |

* * *

Reactions of ClCC1C=CCC1.NO

| product | barrier (kJ/mol) | reaction energy (kJ/mol) |
|---|---|---|
| NO[C@@H]1CC[C@H](CCl)C1 | 198 ± 3 | -72 ± 3 |
| NO[C@@H]1CCC[C@H]1CCl | 204 ± 3 | -69 ± 3 |
| NO[C@@H]1CC[C@@H](CCl)C1 | 215 ± 3 | -72 ± 3 |
| ON[C@@H]1CCC[C@H]1CCl | 231 ± 3 | -81 ± 3 |

* * *

Reactions of C=NN1CP1OC(=O)OC

| product | barrier (kJ/mol) | reaction energy (kJ/mol) |
|---|---|---|
| C/N=N\C=P\OC(=O)OC | 235 ± 3 | 41 ± 3 |
| COC(=O)OP1CCN=N1 | 247 ± 9 | -96 ± 3 |
| C#N.COC(=O)OP1CN1 | 268 ± 3 | -55 ± 3 |

* * *

Reactions of C=P.N#CC1C=CCC1

| product | barrier (kJ/mol) | reaction energy (kJ/mol) |
|---|---|---|
| CPC1C=C(C#N)CC1 | 67 ± 3 | -137 ± 3 |
| N#C[C@@H]1CC=C[C@H]1CP | 91 ± 3 | -109 ± 3 |
| N#CC1=CC(CP)CC1 | 92 ± 3 | -115 ± 3 |
| CPN=C=C1C=CCC1 | 96 ± 3 | -48 ± 3 |
| C=P[C@@H]1CCC[C@H]1C#N | 128 ± 3 | -109 ± 3 |
| C=P[C@@H]1CC[C@@H](C#N)C1 | 136 ± 3 | -110 ± 3 |